Calculated reaction path (electronic energies, gas phase; machine-learned potential, ±3 kJ/mol)

C1=C(c2ccncc2)CC1.CC#[O+] → C/C=[O+]/C1CC=C1c1ccncc1 (addition)

Reactant (Å):
C -1.258 -2.019 1.326
C -0.221 -1.165 1.201
C 0.079 -1.138 2.688
C -1.122 -2.127 2.825
C 0.429 -0.517 0.076
C 0.036 -0.748 -1.250
C 0.715 -0.110 -2.279
N 1.723 0.756 -2.090
C 2.113 0.952 -0.828
C 1.506 0.351 0.272
H -1.934 -2.483 0.620
H -0.061 -0.178 3.184
H 1.044 -1.556 2.972
H -0.854 -3.117 3.190
H -1.965 -1.750 3.400
H -0.763 -1.444 -1.475
H 0.453 -0.309 -3.313
H 2.948 1.626 -0.688
H 1.876 0.545 1.270
C -0.537 2.750 -1.467
C -1.340 1.951 -2.342
O -2.019 1.399 -3.036
H -1.154 3.579 -1.117
H 0.327 3.087 -2.045
H -0.202 2.107 -0.645

Transition state (Å), 95 kJ/mol above it:
C -1.240 -1.784 0.190
C -0.031 -1.127 0.136
C -0.053 -0.913 1.549
C -1.331 -1.749 1.704
C 0.837 -0.621 -0.914
C 0.467 -0.700 -2.256
C 1.308 -0.137 -3.207
N 2.455 0.478 -2.907
C 2.806 0.541 -1.622
C 2.035 0.013 -0.592
H -1.879 -2.227 -0.562
H -0.635 0.419 1.602
H 0.737 -0.683 2.258
H -1.192 -2.704 2.206
H -2.193 -1.237 2.128
H -0.455 -1.176 -2.559
H 1.048 -0.175 -4.256
H 3.741 1.038 -1.406
H 2.378 0.088 0.432
C -1.369 2.560 1.678
C -1.486 1.194 1.107
O -2.166 0.713 0.282
H -2.119 3.207 1.233
H -0.364 2.923 1.466
H -1.485 2.502 2.759

Product (Å), at -18 kJ/mol:
C -1.188 -1.291 0.464
C 0.270 -0.976 0.571
C 0.346 -1.532 1.800
C -1.135 -1.830 1.911
C 1.185 -0.383 -0.395
C 0.750 -0.084 -1.685
C 1.645 0.502 -2.575
N 2.905 0.797 -2.261
C 3.316 0.504 -1.024
C 2.503 -0.076 -0.059
H -1.538 -1.959 -0.316
H -0.649 1.202 0.575
H 1.172 -1.772 2.453
H -1.422 -2.873 2.020
H -1.686 -1.224 2.629
H -0.253 -0.325 -2.015
H 1.336 0.738 -3.585
H 4.344 0.748 -0.794
H 2.892 -0.282 0.929
C -2.634 2.177 0.284
C -1.714 1.048 0.405
O -2.138 -0.122 0.321
H -3.654 1.858 0.103
H -2.272 2.830 -0.513
H -2.563 2.763 1.205

Bond lengths, start to saddle to product (Å; atoms in order): C3–H12 1.09, 1.46, 3.16; C1–O22 5.59, 2.67, 1.51; H12–C21 6.06, 1.25, 1.09


NC1=C=C(S)C(O)CC1 → NC1=CC(=S)C(O)CC1 ([1,3] hydrogen shift)

Reactant (Å):
N -0.050 -0.364 -2.560
C 0.018 -0.635 -1.242
C -1.063 -0.842 -0.436
C -1.051 -0.367 0.814
S -2.134 -0.892 2.110
C -0.011 0.626 1.300
O -0.518 1.946 1.475
C 1.171 0.729 0.333
C 1.345 -0.523 -0.553
H 0.776 -0.284 -3.119
H -0.945 -0.334 -3.011
H -2.943 -1.603 1.319
H 0.350 0.249 2.267
H -1.335 1.880 1.977
H 2.083 0.925 0.895
H 0.988 1.591 -0.310
H 1.541 -1.403 0.054
H 2.177 -0.389 -1.247

Transition state (Å), 65 kJ/mol above it:
N -0.070 -1.219 -2.392
C -0.062 -0.668 -1.174
C -1.225 -0.650 -0.409
C -1.105 -0.061 0.845
S -2.585 -0.186 1.686
C 0.136 0.550 1.433
O -0.109 1.671 2.259
C 1.057 0.997 0.313
C 1.259 -0.129 -0.691
H 0.742 -1.230 -2.978
H -0.931 -1.617 -2.727
H -2.728 -0.829 0.303
H 0.635 -0.242 2.011
H -0.888 1.487 2.793
H 2.010 1.320 0.731
H 0.595 1.856 -0.176
H 1.806 -0.954 -0.222
H 1.861 0.210 -1.537

Product (Å), at -214 kJ/mol:
N -0.044 -1.376 -2.268
C -0.083 -0.688 -1.097
C -1.202 -0.644 -0.319
C -1.220 0.005 0.949
S -2.589 0.198 1.840
C 0.114 0.495 1.487
O -0.009 1.454 2.497
C 0.960 1.052 0.357
C 1.197 -0.023 -0.690
H 0.685 -1.177 -2.928
H -0.895 -1.757 -2.641
H -2.120 -1.100 -0.666
H 0.616 -0.404 1.882
H -0.908 1.359 2.849
H 1.905 1.412 0.764
H 0.437 1.905 -0.079
H 1.868 -0.792 -0.294
H 1.684 0.393 -1.574

Changing bonds at start, saddle and product (Å; atoms numbered as listed): S5–H12 1.34, 1.53, 2.86; C3–H12 2.68, 1.67, 1.08


O=C[C@@H]1[C@H](CP)[C@H]2C[C@@H]12 → O=C/C=C/C/C=C/CP

Reactant (Å):
O 2.243 1.322 -1.431
C 1.204 1.693 -0.939
C -0.071 0.915 -0.965
C -0.390 0.185 0.404
C 0.675 0.321 1.478
P 0.369 -0.639 3.031
C -0.347 -1.146 -0.346
C -1.318 -1.141 -1.484
C -0.010 -0.435 -1.656
H 1.152 2.668 -0.419
H -0.869 1.585 -1.303
H -1.367 0.440 0.818
H 1.648 0.006 1.092
H 0.786 1.362 1.790
H -0.963 -0.213 3.236
H -0.030 -1.856 2.432
H 0.069 -2.061 0.047
H -1.410 -2.076 -2.016
H -2.235 -0.568 -1.405
H 0.715 -0.709 -2.405

Transition state (Å), 214 kJ/mol above it:
O 2.229 1.521 -1.139
C 1.100 2.012 -1.162
C -0.075 1.254 -1.459
C -0.457 -0.364 0.741
C 0.667 -0.126 1.674
P 0.382 -0.714 3.421
C -0.238 -1.079 -0.531
C -1.250 -1.007 -1.630
C -0.003 -0.184 -1.758
H 0.954 3.079 -0.940
H -1.033 1.760 -1.428
H -1.451 -0.032 1.010
H 1.579 -0.600 1.309
H 0.903 0.939 1.776
H -0.856 -0.055 3.607
H -0.233 -1.946 3.103
H 0.384 -1.966 -0.491
H -1.353 -1.863 -2.279
H -2.169 -0.478 -1.420
H 0.771 -0.497 -2.443

Product (Å), at -56 kJ/mol:
O 1.874 2.037 -3.639
C 0.816 2.448 -3.214
C -0.084 1.679 -2.333
C -0.219 -0.491 1.443
C 0.514 -0.919 2.668
P -0.463 -1.991 3.831
C 0.131 -0.823 0.200
C -0.624 -0.399 -1.028
C 0.226 0.443 -1.927
H 0.469 3.459 -3.483
H -1.007 2.155 -2.026
H -1.110 0.112 1.598
H 1.420 -1.466 2.404
H 0.825 -0.054 3.256
H -1.602 -1.156 3.907
H -1.044 -2.829 2.853
H 1.022 -1.422 0.041
H -0.932 -1.291 -1.583
H -1.527 0.142 -0.746
H 1.168 0.023 -2.263

Changing bonds at start, saddle and product (Å; atoms numbered as listed): C3–C4 1.58, 2.76, 4.36; C7–C9 1.53, 1.54, 2.48